Isomers by computed energy, eV (gas phase, electronic energies; best shapes found; from a machine-learned potential)

| isomer | energy |
|---|---|
| CC[C@@]1(C)C[C@H](C)CO1 | 0.00 |
| CC[C@@H]1COC[C@H](C)C1 | 0.06 ± 0.02 |
| CC[C@@H]1COC[C@@H](C)C1 | 0.11 ± 0.02 |
| C=C(CC)CC(C)CO | 0.55 ± 0.02 |

| isomer | energy |
|---|---|
| CC1C=C=CC(=S)C1 | 0.00 |
| CC1=CC#CC(S)C1 | 0.82 ± 0.02 |
| CC1(S)C#CC=CC1 | 0.85 ± 0.02 |
| CC1C=C(S)C#CC1 | 0.90 ± 0.02 |
| S[C@@H]1C#C[C@H]2C[C@H]2C1 | 1.18 ± 0.02 |
| CC1C=C=C=C(S)C1 | 1.23 ± 0.02 |

| isomer | energy |
|---|---|
| C=C1CC=C(C)C1 | 0.00 |
| C#CCC=C(C)C | 1.35 ± 0.01 |
| C=C(C)C1CC1=C | 1.52 ± 0.01 |
| C#CC[C@@H]1C[C@H]1C | 1.67 ± 0.01 |

| isomer | energy |
|---|---|
| O=C(/C=C/C(O)Br)C(F)(F)F | 0.00 |
| O/C(=C\C=C(/O)Br)C(F)(F)F | 0.11 ± 0.03 |
| O=C(C(Br)/C=C/O)C(F)(F)F | 0.15 ± 0.03 |
| O=C([C@@H]1[C@H](O)[C@H]1Br)C(F)(F)F | 0.43 ± 0.03 |
| OC(=C=CC(O)Br)C(F)(F)F | 1.03 ± 0.03 |

| isomer | energy |
|---|---|
| CC(=O)C(O)/C=C/C=O | 0.00 |
| O=C/C=C/C(O)CC=O | 0.24 ± 0.02 |
| O=CCC(C=O)/C=C/O | 0.31 ± 0.02 |
| O=C/C=C/C(O)=C\CO | 0.55 ± 0.02 |
| O=C/C=C/[C@@H](O)[C@H]1CO1 | 1.24 ± 0.02 |
| O/C=C\C=C/OC1CO1 | 1.74 ± 0.02 |
| OC=C=C[C@@H](O)[C@H]1CO1 | 2.31 ± 0.02 |

| isomer | energy |
|---|---|
| CCC(C)(/C=C/O)CC | 0.00 |
| C/C=C(\CC)CCCO | 0.13 ± 0.02 |
| C=C(CO)C(CC)CC | 0.18 ± 0.02 |
| CCC1(CC)CC1CO | 0.39 ± 0.02 |